Calculated reactions (gas phase, electronic energies; relative to separate molecules; products in contact; closed-shell steps only)

CCB(C)[CH:1]=[O:2].OCN1CC1[SH:3] → CCB(C)[C@H:1]([OH:2])[S:3][C@H]1CN1CO (addition): broken S3–H4; formed C1–S3, O2–H4; activation energy 33 ± 1 kcal/mol   energy change -21 ± 1 kcal/mol


C1OC12CN2[NH2:1].CCN=C=[CH2:2] → C1OC12CN2[NH-:1].CC[N+]#C[CH3:2] (hydrogen transfer between molecules): broken N1–H3; formed H3–C2; activation energy 47 ± 2 kcal/mol   energy change 40 ± 2 kcal/mol

CCN=[C:4]=[CH2:3].NN1C[C:1]12O[CH2:2]2 → CC/N=[C:4]1\[CH2:2]O[C:1]2(CN2N)[CH2:3]1 (two become one): broken C1–C2; formed C1–C3, C2–C4; activation energy 61 ± 1 kcal/mol   energy change -63 ± 1 kcal/mol